Lowest calculated barriers found (gas phase, no zero-point energy; reactants and products apart; closed-shell steps only; machine-learned potential)

**NC1=C[C@@H]1[C@@H]1CC1=O**
* N[C]/C=C\C1CC1=O, activation energy 47.8 ± 2.1 kcal/mol, energy change 2.1 ± 0.6 kcal/mol  (ring opening)
* NC1=CC1OC1=CC1, activation energy 51.1 ± 0.6 kcal/mol, energy change 28.1 ± 0.6 kcal/mol  ([3,3] sigmatropic shift)
* N=C=CCC1CC1=O, activation energy 78.4 ± 0.6 kcal/mol, energy change -22.8 ± 0.6 kcal/mol
* NC1=CC1/C=C\C=O, activation energy 81.2 ± 0.6 kcal/mol, energy change -21.1 ± 0.6 kcal/mol

**CC(F)(Br)N=O.CC/C=C\Br**
* C/C=C/[C@@H](Br)ON[C@@](C)(F)Br, activation energy 26.5 ± 0.8 kcal/mol, energy change -27.6 ± 0.8 kcal/mol  (addition)

**C[C@H](N)[C@@H](C)S**
* C/C=C(/C)S.N, activation energy 67.7 ± 0.4 kcal/mol, energy change 12.9 ± 0.4 kcal/mol  (loss of ammonia)
* C=CC(C)N.S, activation energy 69.6 ± 0.4 kcal/mol, energy change 22.8 ± 0.4 kcal/mol  (loss of hydrogen sulfide)
* C=CC(C)S.N, activation energy 71.2 ± 0.4 kcal/mol, energy change 17.1 ± 0.4 kcal/mol  (loss of ammonia)
* CC=S.CCN, activation energy 72.3 ± 0.5 kcal/mol, energy change 25.0 ± 0.4 kcal/mol
* CC(=S)C(C)N.[H][H], activation energy 79.4 ± 0.4 kcal/mol, energy change 30.8 ± 0.4 kcal/mol  (loss of hydrogen)
* C.CC(N)C=S, activation energy 88.7 ± 2.0 kcal/mol, energy change 19.5 ± 0.4 kcal/mol  (loss of methane)
* CC(N)CCS, activation energy 90.2 ± 0.4 kcal/mol, energy change 1.3 ± 0.4 kcal/mol

**O=C1C=NCC(CO)C1**
* O[C@@]12C=NC[C@@H](CO1)C2, activation energy 45.8 ± 0.6 kcal/mol, energy change -0.1 ± 0.6 kcal/mol
* O=C1C=[NH+]CC(C[O-])C1, activation energy 50.7 ± 0.6 kcal/mol, energy change 48.2 ± 0.6 kcal/mol  ([1,5] hydrogen shift)
* C=NCC1COC(=O)C1, activation energy 69.7 ± 0.6 kcal/mol, energy change -6.5 ± 0.6 kcal/mol
* C=C(O)/C=N\C/C=C\O, activation energy 70.6 ± 0.6 kcal/mol, energy change 25.0 ± 0.6 kcal/mol
* C=C1CN=CC(=O)C1.O, activation energy 72.2 ± 0.6 kcal/mol, energy change 11.0 ± 0.6 kcal/mol  (loss of water)
* OCC1C=NC=C(O)C1, activation energy 78.1 ± 0.7 kcal/mol, energy change 7.7 ± 0.6 kcal/mol  ([1,5] hydrogen shift)
* CC1CN=CC(=O)OC1, activation energy 87.4 ± 0.6 kcal/mol, energy change -0.1 ± 0.6 kcal/mol
* C=O.O=C1C=NCCC1, activation energy 96.0 ± 0.6 kcal/mol, energy change 19.9 ± 0.6 kcal/mol  (loss of formaldehyde)

**F[C@@H]1O[C@]1(F)P**
* O=CC(F)(F)P, activation energy 45.4 ± 0.4 kcal/mol, energy change -14.1 ± 0.4 kcal/mol
* OC(F)C(F)=P, activation energy 46.1 ± 0.4 kcal/mol, energy change -11.4 ± 0.4 kcal/mol
* O=C(P)C(F)F, activation energy 52.6 ± 0.4 kcal/mol, energy change -19.8 ± 0.4 kcal/mol
* F.FC1OC1=P, activation energy 56.7 ± 0.4 kcal/mol, energy change 17.6 ± 0.4 kcal/mol  (loss of hydrogen fluoride)

**C[Si](C)(N)CCO**
* C=C.C[Si](C)(N)O, activation energy 42.7 ± 0.5 kcal/mol, energy change -12.8 ± 0.5 kcal/mol  (loss of ethylene)
* C=C[Si](C)(C)N.O, activation energy 65.5 ± 0.5 kcal/mol, energy change 12.8 ± 0.5 kcal/mol  (loss of water)
* CCO.C[Si](C)=N, activation energy 83.9 ± 0.5 kcal/mol, energy change 49.9 ± 0.5 kcal/mol  (loss of ethanol)
* C=O.C[Si](C)(C)N, activation energy 85.2 ± 0.5 kcal/mol, energy change 17.4 ± 0.5 kcal/mol  (loss of formaldehyde)
* C=[Si](C)N.CCO, activation energy 90.1 ± 0.5 kcal/mol, energy change 51.9 ± 0.5 kcal/mol  (loss of ethanol)